Isomers, calculated energies in kcal/mol (gas phase, electronic energies; best shapes found; ±0.6 kcal/mol)

isomer,energy
C/C=C/N=N/[SiH](C)CN,0.0
CC=C=NN[SiH](C)CN,2.7
C/C=C/N/N=[Si](/C)CN,18.5